Calculated reactions and barriers (gas phase, electronic energies; products apart)

reactant: C/[CH:3]=[N:2]/[O:1]C(=O)Cc1cccs1
product: C[C:3]#[N:2].O=C(Cc1cccs1)[OH:1]
bonds: broken O1–N2, C3–H4; formed O1–H4
barrier: 53.4 ± 0.9 kcal/mol
reaction energy: -35.3 ± 0.8 kcal/mol

reactant: C/C=N/OC([CH2:1]c1cccs1)=[O:2]
product: C/C=N/O/C(=[CH:1]\c1cccs1)[OH:2]
bonds: broken C1–H3; formed O2–H3
barrier: 68.1 ± 0.8 kcal/mol
reaction energy: 15.8 ± 0.8 kcal/mol

reactant: O=C(Cc1cccs1)O/[N:1]=C/[CH3:2]
product: O=C(Cc1cccs1)O[NH:1]C=[CH2:2]
bonds: broken C2–H3; formed N1–H3
barrier: 69.5 ± 0.8 kcal/mol
reaction energy: 10.3 ± 0.8 kcal/mol

---

reactant: O=C(CO)O/[N:1]=C\[OH:2]
product: O=C(CO)O[NH:1]C=[O:2]
bonds: broken O2–H3; formed N1–H3
barrier: 31.1 ± 0.6 kcal/mol
reaction energy: -0.9 ± 0.6 kcal/mol

reactant: O=C(CO)[O:1]/[N:2]=[CH:3]\[OH:4]
product: O=C(CO)[OH:1].[NH:2]=[C:3]=[O:4]
bonds: broken O1–N2, C3–H5, O4–H6; formed O1–H6, N2–H5
barrier: 46.9 ± 0.6 kcal/mol
reaction energy: -41.2 ± 0.6 kcal/mol

reactant: O/C=N\OC([CH2:1]O)=[O:2]
product: O/C=N\O/C(=[CH:1]\O)[OH:2]
bonds: broken C1–H3; formed O2–H3
barrier: 77.2 ± 0.6 kcal/mol
reaction energy: 25.9 ± 0.6 kcal/mol

reactant: O=[C:1](CO)[O:2]/N=C\[OH:3]
product: C(N=[O:2])=[O:3].O=[CH:1]CO
bonds: broken C1–O2, O3–H4; formed C1–H4
barrier: 86.0 ± 2.1 kcal/mol
reaction energy: 53.3 ± 2.1 kcal/mol

---

reactant: CC(=O)[NH:2]/C=[N:1]/OC(=O)CCc1ccccc1
product: CC(=O)/[N:2]=C/[NH:1]OC(=O)CCc1ccccc1
bonds: broken N2–H3; formed N1–H3
barrier: 53.5 ± 1.2 kcal/mol
reaction energy: 10.3 ± 1.2 kcal/mol

reactant: O=C(CCc1ccccc1)O/N=C/[NH:1][C:2](=O)[CH3:3]
product: O=C(CCc1ccccc1)O/N=C/[N:1]=[C:2]=O.[CH4:3]
bonds: broken N1–H4, C2–C3; formed C3–H4
barrier: 89.8 ± 1.2 kcal/mol
reaction energy: 19.7 ± 1.2 kcal/mol

---

reactant: COC(=O)CC(=[O:1])[O:2][N:3]=[CH2:4]
product: COC(=O)CC([OH:1])=[O:2].[N:3]#[CH:4]
bonds: broken O2–N3, C4–H5; formed O1–H5
barrier: 34.2 ± 0.7 kcal/mol
reaction energy: -33.8 ± 0.7 kcal/mol

reactant: C=NOC([CH2:1]C(=O)OC)=[O:2]
product: C=NO/C(=[CH:1]\C(=O)OC)[OH:2]
bonds: broken C1–H3; formed O2–H3
barrier: 64.5 ± 0.7 kcal/mol
reaction energy: 14.8 ± 0.7 kcal/mol

reactant: C=NOC(=O)[CH2:1]C(OC)=[O:2]
product: C=NOC(=O)/[CH:1]=C(/OC)[OH:2]
bonds: broken C1–H3; formed O2–H3
barrier: 64.7 ± 0.7 kcal/mol
reaction energy: 8.2 ± 0.7 kcal/mol

reactant: C=N[O:3][C:2](=O)[CH2:1]C(=O)OC
product: C=N[OH:3].COC(=O)[CH:1]=[C:2]=O
bonds: broken C1–H4, C2–O3; formed O3–H4
barrier: 71.3 ± 0.7 kcal/mol
reaction energy: 26.6 ± 0.7 kcal/mol

reactant: COC(=O)[CH2:1][C:2](=O)[O:3]N=[CH2:4]
product: COC(=O)[CH:1]=[C:2]=O.N(=[O:3])[CH3:4]
bonds: broken C1–H5, C2–O3; formed C4–H5
barrier: 73.1 ± 0.7 kcal/mol
reaction energy: 39.5 ± 0.7 kcal/mol

---

reactant: FC(CCl)CC([NH2:1])=[O:2]
product: FC(CCl)CC(=[NH:1])[OH:2]
bonds: broken N1–H3; formed O2–H3
barrier: 47.9 ± 0.6 kcal/mol
reaction energy: 12.3 ± 0.6 kcal/mol

reactant: NC(=O)[CH2:1][CH:2](CCl)[F:3]
product: NC(=O)/[CH:1]=[CH:2]/CCl.[FH:3]
bonds: broken C1–H4, C2–F3; formed F3–H4
barrier: 59.9 ± 0.6 kcal/mol
reaction energy: 14.0 ± 0.6 kcal/mol

reactant: NC([CH2:1]C(F)CCl)=[O:2]
product: N/C(=[CH:1]/C(F)CCl)[OH:2]
bonds: broken C1–H3; formed O2–H3
barrier: 66.4 ± 0.6 kcal/mol
reaction energy: 21.7 ± 0.6 kcal/mol

reactant: NC([CH2:1]C(F)CCl)=[O:2]
product: N/C(=[CH:1]\C(F)CCl)[OH:2]
bonds: broken C1–H3; formed O2–H3
barrier: 66.7 ± 0.6 kcal/mol
reaction energy: 22.6 ± 0.6 kcal/mol

reactant: NC(=O)[CH2:1][CH:2](F)[CH2:3][Cl:4]
product: NC(=O)[CH2:1][CH2:3][CH:2](F)[Cl:4]
bonds: broken C1–C2, C3–Cl4; formed C1–C3, C2–Cl4
barrier: 82.7 ± 0.6 kcal/mol
reaction energy: -1.0 ± 0.6 kcal/mol

reactant: O=[C:2]([CH2:1]C(F)CCl)[NH2:3]
product: FC(CCl)[CH3:1].O=[C:2]=[NH:3]
bonds: broken C1–C2, N3–H4; formed C1–H4
barrier: 89.5 ± 0.6 kcal/mol
reaction energy: 15.5 ± 0.6 kcal/mol